Computed reactant, transition state and product (gas phase, electronic energies; ±0.8 kcal/mol)

CCCSCC(N)(O)C#CF → CCCSCC(=O)C#CF.N (loss of ammonia)

Reactant (Å):
C -1.41 0.51 2.58
C -0.11 1.31 2.66
C 0.82 1.08 1.48
S 0.15 1.68 -0.10
C -0.52 0.18 -0.85
C 0.51 -0.67 -1.61
N 1.33 0.06 -2.56
O 1.36 -1.23 -0.64
C -0.22 -1.73 -2.35
C -0.83 -2.59 -2.92
F -1.47 -3.51 -3.53
H -1.99 0.82 1.71
H -2.02 0.68 3.46
H -1.21 -0.56 2.50
H -0.33 2.37 2.74
H 0.44 1.03 3.56
H 1.75 1.62 1.62
H 1.07 0.03 1.35
H -1.28 0.51 -1.55
H -1.01 -0.43 -0.09
H 1.58 0.96 -2.14
H 0.83 0.23 -3.42
H 2.14 -1.53 -1.11

Transition state (Å), 38.1 kcal/mol above it:
C -1.35 0.49 2.61
C -0.03 1.25 2.66
C 0.85 1.03 1.44
S 0.12 1.68 -0.10
C -0.63 0.21 -0.83
C 0.38 -0.77 -1.46
N 1.41 -0.03 -2.33
O 1.27 -1.32 -0.60
C -0.35 -1.73 -2.31
C -0.97 -2.54 -2.96
F -1.60 -3.41 -3.64
H -1.97 0.85 1.79
H -1.91 0.63 3.53
H -1.18 -0.58 2.48
H -0.22 2.32 2.79
H 0.54 0.93 3.54
H 1.79 1.56 1.55
H 1.07 -0.01 1.26
H -1.33 0.57 -1.58
H -1.19 -0.34 -0.08
H 1.43 0.96 -2.11
H 1.39 -0.22 -3.32
H 2.05 -0.69 -1.56

Product (Å), at 4.8 kcal/mol:
C -1.70 0.61 2.49
C -0.32 1.19 2.76
C 0.72 0.83 1.70
S 0.35 1.48 0.05
C -0.46 0.08 -0.73
C 0.43 -1.12 -0.98
N 1.64 0.55 -3.15
O 1.58 -1.22 -0.62
C -0.24 -2.20 -1.70
C -0.86 -3.05 -2.28
F -1.48 -3.97 -2.89
H -2.12 1.03 1.58
H -2.38 0.85 3.31
H -1.66 -0.47 2.39
H -0.38 2.27 2.85
H 0.05 0.82 3.72
H 1.69 1.25 1.97
H 0.85 -0.25 1.61
H -0.82 0.42 -1.69
H -1.32 -0.26 -0.15
H 1.89 1.05 -2.31
H 1.84 1.15 -3.93
H 2.27 -0.24 -3.21

Bond lengths, start to saddle to product (Å; atoms in order): C6–N7 1.45, 1.54, 2.99; O8–H23 0.96, 1.39, 2.85; N7–H23 2.30, 1.19, 1.01